Calculated start, saddle point and product (gas phase, electronic energies; ±0.03 eV)

CC(C)CN(C)C(=O)C[N+](=O)[O-] → CC(C)CN(C)C(=O)/C=[N+](/[O-])O ([1,3] hydrogen shift)

26
reactant, positions in Å
C 0.74 -2.72 0.20
C 0.96 -1.21 0.14
O 1.96 -0.75 -0.38
N -0.02 -0.45 0.68
C -1.17 -0.96 1.40
C 0.20 1.00 0.70
N 1.91 -3.38 -0.44
O 1.83 -3.60 -1.64
O 2.85 -3.65 0.28
C -0.12 1.68 -0.63
C -1.58 1.49 -1.02
C 0.23 3.16 -0.52
H 0.70 -3.08 1.23
H -0.14 -3.03 -0.36
H -2.05 -0.39 1.13
H -1.36 -2.00 1.14
H -1.02 -0.89 2.48
H 1.25 1.17 0.95
H -0.42 1.41 1.49
H 0.51 1.22 -1.39
H -1.79 1.98 -1.97
H -2.24 1.93 -0.26
H -1.83 0.44 -1.13
H -0.36 3.64 0.25
H 1.29 3.29 -0.28
H 0.03 3.67 -1.46

26
transition state, 2.61 eV above the reactant
C 0.70 -2.71 0.17
C 0.91 -1.23 0.11
O 1.95 -0.75 -0.33
N -0.10 -0.46 0.60
C -1.22 -0.99 1.35
C 0.14 0.97 0.67
N 1.83 -3.35 -0.49
O 2.01 -3.69 -1.61
O 2.69 -3.57 0.47
C -0.17 1.70 -0.63
C -1.63 1.55 -1.02
C 0.21 3.17 -0.49
H 1.78 -3.19 1.14
H -0.23 -3.08 -0.25
H -2.12 -0.44 1.09
H -1.38 -2.04 1.13
H -1.06 -0.89 2.43
H 1.19 1.14 0.93
H -0.48 1.37 1.47
H 0.46 1.25 -1.41
H -1.84 2.06 -1.97
H -2.28 1.99 -0.26
H -1.90 0.50 -1.15
H -0.38 3.64 0.30
H 1.26 3.29 -0.25
H 0.01 3.71 -1.42

26
product, +0.18 eV relative to the reactant
C 0.55 -2.71 -0.25
C 0.77 -1.32 0.09
O 1.88 -0.78 -0.12
N -0.23 -0.60 0.63
C -1.53 -1.11 1.00
C 0.05 0.80 0.95
N 1.52 -3.47 -0.77
O 1.39 -4.64 -1.07
O 2.75 -2.93 -0.98
C 0.02 1.73 -0.26
C -1.33 1.72 -0.96
C 0.38 3.14 0.20
H 2.63 -1.96 -0.68
H -0.38 -3.25 -0.15
H -2.32 -0.60 0.44
H -1.61 -2.17 0.82
H -1.70 -0.93 2.07
H 1.03 0.86 1.42
H -0.70 1.12 1.67
H 0.79 1.38 -0.96
H -1.33 2.39 -1.82
H -2.12 2.05 -0.29
H -1.58 0.72 -1.33
H -0.35 3.52 0.91
H 1.36 3.16 0.68
H 0.41 3.83 -0.65

Bond lengths, start to saddle to product (Å; atoms in order): C1–H13 1.09, 1.53, 2.26; O9–H13 2.42, 1.19, 1.02


CS(=O)CS(=O)(=O)Cl.C[S-] → CS.CS(=O)C=S(=O)([O-])Cl (hydrogen transfer between molecules)

18
reactant, positions in Å
C -1.01 0.46 0.57
S -0.55 1.97 -0.20
O -1.58 2.43 -1.08
O -0.00 2.85 0.78
Cl 0.99 1.40 -1.40
S -2.34 -0.45 -0.30
C -1.28 -1.29 -1.48
O -2.80 -1.46 0.68
H -0.12 -0.22 0.72
H -1.45 0.75 1.52
H -0.97 -0.57 -2.23
H -0.41 -1.70 -0.96
H -1.90 -2.06 -1.93
C 2.73 -0.28 1.09
S 1.54 -1.63 0.82
H 3.29 -0.05 0.18
H 2.23 0.64 1.42
H 3.45 -0.55 1.87

18
transition state, 0.13 eV above the reactant
C -0.90 0.46 0.53
S -0.51 1.91 -0.30
O -1.44 2.23 -1.34
O -0.07 2.92 0.61
Cl 1.20 1.39 -1.36
S -2.30 -0.43 -0.21
C -1.39 -1.15 -1.58
O -2.59 -1.53 0.74
H 0.14 -0.45 0.66
H -1.19 0.74 1.54
H -1.10 -0.35 -2.26
H -0.51 -1.67 -1.19
H -2.07 -1.83 -2.07
C 2.60 -0.31 1.28
S 1.34 -1.57 0.90
H 3.23 -0.10 0.41
H 2.13 0.62 1.59
H 3.24 -0.66 2.10

18
product, -0.49 eV relative to the reactant
C -1.22 0.69 0.20
S -0.60 2.14 -0.17
O -1.46 2.99 -0.94
O 0.20 2.68 0.88
Cl 1.01 1.79 -1.71
S -2.23 -0.12 -0.96
C -1.04 -1.37 -1.49
O -3.28 -0.89 -0.24
H 0.51 -1.67 1.86
H -0.62 0.10 0.89
H -0.19 -0.87 -1.94
H -0.74 -1.95 -0.61
H -1.54 -2.02 -2.21
C 2.22 -0.13 1.24
S 1.83 -1.71 2.03
H 1.94 -0.12 0.19
H 1.73 0.70 1.75
H 3.30 -0.01 1.32

Bond lengths, start to saddle to product (Å; atoms in order): C1–H9 1.14, 1.38, 3.36; H9–S15 2.18, 1.67, 1.34